[1,4] hydrogen shift, calculated barrier and reaction energy (gas phase, electronic energies; closed-shell steps only; from a machine-learned potential)

(barrier, reaction energy; kJ/mol)
- CSN=C=[S+]/C(C#N)=C/[O-] → CS/N=C/SC(=C=O)C#N: 151 ± 3, -123 ± 3
- CC1(N=S)CCCO1 → CC1(N[S-])CCC=[O+]1: 152 ± 9, 87 ± 9
- ONc1cc(=S)o[nH]1 → [O-]NC1=[NH+]OC(=S)C1: 184 ± 2, 63 ± 2
- C/C=C\CC=[N+]=[N-] → C/C=C\C=C\N=N: 209 ± 2, 6 ± 2
- CC(C)C/C=C/CC=[N+]=[N-] → CC(C)C/C=C/C=C/N=N: 231 ± 3, 8 ± 3
- CS(=O)(=O)C/C=C/CC=[N+]=[N-] → CS(=O)(=O)C/C=C/C=C\N=N: 234 ± 3, -2 ± 3
- C/C=C/CN=[N+]=[N-] → C/C=C/C=N/N=N: 238 ± 2, 24 ± 2
- C/C=C\CC=[N+]=[N-] → C/C=C\C=C/N=N: 240 ± 2, -8 ± 2
- CCCS/C=C/SS → CCCSCC=S=S: 246 ± 2, 26 ± 2
- [N-]=[N+]=NC/C=C/CCl → N=N/N=C\C=C\CCl: 266 ± 2, 37 ± 2
- CC(C)(C)C/C=C/CN=[N+]=[N-] → CC(C)(C)C/C=C/C=N\N=N: 277 ± 3, 35 ± 3
- C=C(CN)P(C)O → C=P(O)=C(C)CN: 302 ± 2, 155 ± 2